Substituent effects on [R]C=CCCl with methoxide (substitution at carbon), computed (gas phase, electronic energies; relative to the pair in contact; products in contact; lowest routes found; from a machine-learned potential, ±3 kJ/mol)

R = 4-methoxyphenyl: COc1ccc(/C=C/CCl)cc1.C[O-] → COC/C=C/c1ccc(OC)cc1.[Cl-]

| R | barrier relative to R = H (kJ/mol) | reaction energy (kJ/mol) |
|---|---|---|
| 2-thienyl | -7 | -181 |
| H | 0 | -193 |
| isopropyl | 0 | -191 |
| propargyl | 13 | -174 |
| ethyl | 13 | -178 |
| dimethylphosphino | 14 | -172 |
| propynyl | 17 | -170 |
| 4-methoxyphenyl | 21 | -176 |
| methylsulfinyl | 47 | -166 |
(R = H: 16 kJ/mol)